Computed reactions, easiest found (electronic energies, gas phase; reactants and products apart; closed-shell steps only)

Reactant: N#CC=C1C=CC(=[N+]([O-])[O-])C=C1
Product: N#CCC1=C=CC(=[N+]([O-])[O-])C=C1
Barrier: 305 ± 4 kJ/mol
Reaction energy: 178 ± 4 kJ/mol

Reactant: N#CC=C1C=CC(=[N+]([O-])[O-])C=C1
Product: N#C[CH-]c1ccc(ON=O)cc1
Barrier: 347 ± 9 kJ/mol
Reaction energy: 70 ± 4 kJ/mol

Reactant: N#CC=C1C=CC(=[N+]([O-])[O-])C=C1
Product: N#C/C=C1C=C/C(=N/[O-])[C@@H]2O[C@H]\12
Barrier: 498 ± 4 kJ/mol
Reaction energy: 77 ± 4 kJ/mol


Reactant: OCCSF.S/C=N/C=C/Cl
Product: OCCS[C@@H](Cl)/C=N/[C@@H](F)S
Barrier: 219 ± 9 kJ/mol
Reaction energy: -125 ± 3 kJ/mol


Reactant: CCC1=C[SiH](CF)NCO1
Product: C=N[SiH](CF)CC(=O)CC
Barrier: 231 ± 3 kJ/mol
Reaction energy: 22 ± 3 kJ/mol

Reactant: CCC1=C[SiH](CF)NCO1
Product: CCC1=C[Si](C)(F)NCO1
Barrier: 233 ± 3 kJ/mol
Reaction energy: -284 ± 3 kJ/mol

Reactant: CCC1=C[SiH](CF)NCO1
Product: CC/C=C/[SiH](CF)NC=O
Barrier: 303 ± 3 kJ/mol
Reaction energy: -39 ± 3 kJ/mol

Reactant: CCC1=C[SiH](CF)NCO1
Product: CC=C=C[SiH](CF)NCO
Barrier: 358 ± 3 kJ/mol
Reaction energy: 105 ± 3 kJ/mol


Reactant: C/C=C(/C)OCl
Product: C=CC(C)=O.Cl
Barrier: 70 ± 9 kJ/mol
Reaction energy: -152 ± 2 kJ/mol

Reactant: C/C=C(/C)OCl
Product: CC(=O)C(C)Cl
Barrier: 84 ± 9 kJ/mol
Reaction energy: -227 ± 2 kJ/mol


Reactant: CO/C=C(/O)C=N
Product: CO/C=C(/[O-])C=[NH2+]
Barrier: 85 ± 2 kJ/mol
Reaction energy: 76 ± 2 kJ/mol

Reactant: CO/C=C(/O)C=N
Product: COCC(=O)C=N
Barrier: 285 ± 2 kJ/mol
Reaction energy: -2 ± 2 kJ/mol

Reactant: CO/C=C(/O)C=N
Product: COC1NC=C1O
Barrier: 292 ± 2 kJ/mol
Reaction energy: 97 ± 2 kJ/mol

Reactant: CO/C=C(/O)C=N
Product: CC(O)(C=N)C=O
Barrier: 313 ± 9 kJ/mol
Reaction energy: -69 ± 2 kJ/mol


Reactant: C1S[C@@H]2P[C@H]12.C=C(C)N[SiH3]
Product: CC(C)(N[SiH3])P1[C@@H]2CS[C@@H]21
Barrier: 153 ± 3 kJ/mol
Reaction energy: -74 ± 3 kJ/mol

Reactant: C1S[C@@H]2P[C@H]12.C=C(C)N[SiH3]
Product: C[C@H](CP1[C@@H]2CS[C@@H]21)N[SiH3]
Barrier: 203 ± 3 kJ/mol
Reaction energy: -83 ± 3 kJ/mol


Reactant: C[C@@H]1N[C@H](Cl)C1=S
Product: CC1N=CC1=S.Cl
Barrier: 122 ± 2 kJ/mol
Reaction energy: 60 ± 2 kJ/mol

Reactant: C[C@@H]1N[C@H](Cl)C1=S
Product: CC1NC=C1SCl
Barrier: 141 ± 2 kJ/mol
Reaction energy: 33 ± 2 kJ/mol

Reactant: C[C@@H]1N[C@H](Cl)C1=S
Product: C[C@@H]1N[C@H](Cl)[C]S1
Barrier: 223 ± 9 kJ/mol
Reaction energy: 96 ± 2 kJ/mol

Reactant: C[C@@H]1N[C@H](Cl)C1=S
Product: C[C@@H]1N2[C@H](Cl)[C@]12S
Barrier: 256 ± 2 kJ/mol
Reaction energy: 113 ± 2 kJ/mol

Reactant: C[C@@H]1N[C@H](Cl)C1=S
Product: C=CNC(Cl)C=S
Barrier: 283 ± 2 kJ/mol
Reaction energy: -10 ± 2 kJ/mol


Reactant: C=C1C(C)=CCCC1OC#N
Product: CC1=CCCC=C1CN=C=O
Barrier: 79 ± 3 kJ/mol
Reaction energy: -84 ± 3 kJ/mol

Reactant: C=C1C(C)=CCCC1OC#N
Product: CC1=C2C[C@@H]1CC[C@@H]2OC#N
Barrier: 328 ± 3 kJ/mol
Reaction energy: 228 ± 3 kJ/mol


Reactant: C=C[C@@]1(C(=O)C(C)=O)C[C@@H]1C
Product: C=CC/C(C=C)=C(\O)C(C)=O
Barrier: 144 ± 2 kJ/mol
Reaction energy: -8 ± 2 kJ/mol

Reactant: C=C[C@@]1(C(=O)C(C)=O)C[C@@H]1C
Product: C=C1O[C@@H](C)[C@]2(C[C@@H]2C)C1=O
Barrier: 230 ± 2 kJ/mol
Reaction energy: -28 ± 2 kJ/mol

Reactant: C=C[C@@]1(C(=O)C(C)=O)C[C@@H]1C
Product: C=C[C@@]1(C(=O)C(=C)O)C[C@@H]1C
Barrier: 308 ± 2 kJ/mol
Reaction energy: 44 ± 2 kJ/mol


Reactant: CB(CO)CF.CB(N)C(C)Br
Product: C.CB(CF)COB(N)C(C)Br
Barrier: 167 ± 4 kJ/mol
Reaction energy: -110 ± 4 kJ/mol


Reactant: NN=C=C=C=C(N)CCl
Product: C=C(N)C#C/C(Cl)=N/N
Barrier: 145 ± 3 kJ/mol
Reaction energy: -91 ± 3 kJ/mol

Reactant: NN=C=C=C=C(N)CCl
Product: N=C(C#C/C=N\N)CCl
Barrier: 175 ± 3 kJ/mol
Reaction energy: -92 ± 3 kJ/mol

Reactant: NN=C=C=C=C(N)CCl
Product: N=C(C=C=C=NN)CCl
Barrier: 213 ± 3 kJ/mol
Reaction energy: -48 ± 3 kJ/mol

Reactant: NN=C=C=C=C(N)CCl
Product: N=NC=C=C=C(N)CCl
Barrier: 213 ± 3 kJ/mol
Reaction energy: -35 ± 3 kJ/mol

Reactant: NN=C=C=C=C(N)CCl
Product: [NH-]C(=C=CC#[N+]N)CCl
Barrier: 256 ± 3 kJ/mol
Reaction energy: 134 ± 3 kJ/mol


Reactant: CP(C)C(=O)C1CO1
Product: CP(C)C1=COCO1
Barrier: 198 ± 2 kJ/mol
Reaction energy: -34 ± 2 kJ/mol

Reactant: CP(C)C(=O)C1CO1
Product: C=O.CP(C)C=C=O
Barrier: 229 ± 2 kJ/mol
Reaction energy: 6 ± 2 kJ/mol

Reactant: CP(C)C(=O)C1CO1
Product: CP(C)OCC=C=O
Barrier: 279 ± 3 kJ/mol
Reaction energy: -89 ± 2 kJ/mol

Reactant: CP(C)C(=O)C1CO1
Product: CP(C)/C(O)=C1/CO1
Barrier: 285 ± 2 kJ/mol
Reaction energy: 81 ± 2 kJ/mol

Reactant: CP(C)C(=O)C1CO1
Product: C=PC.O=CC1CO1
Barrier: 310 ± 3 kJ/mol
Reaction energy: 132 ± 2 kJ/mol

Reactant: CP(C)C(=O)C1CO1
Product: CP1CC(CO)C1=O
Barrier: 319 ± 3 kJ/mol
Reaction energy: -71 ± 2 kJ/mol